Loss of acetylene, calculated (gas phase, electronic energies; products apart; closed-shell steps only; machine-learned potential)

(barrier, reaction energy; kJ/mol)
C=CC#N | C#C.[C-]#[NH+] | 509 ± 1 | 248 ± 1
C=COC=C=C(C)[SiH3] | C#C.CC([SiH3])=C=CO | 353 ± 2 | 135 ± 2
C=CS/C(=C/N)CN=C | C#C.C=NCC(=S)CN | 283 ± 3 | 187 ± 3
C=CC/C=C\C#N | C#C.C=CCC#N | 306 ± 2 | 170 ± 2
C=CNC(F)F | C#C.NC(F)F | 495 ± 2 | 144 ± 2
C#CC(N)c1ccccc1 | C#C.N=Cc1ccccc1 | 309 ± 3 | 73 ± 3